Isomers by computed energy, kcal/mol (gas phase, no zero-point energy; best shapes found)

isomer,energy
N#C/C(Cl)=C1\CO1,0.0
O=C1CN=C=C1Cl,24.9 ± 2.1
[O-]C1=C[NH+]=C=C1Cl,27.2 ± 2.1
[O-]C1=C[N+]#CC1Cl,31.2 ± 2.1

isomer,energy
OC/C=C1/C=CCC1,0.0
OC/C=C1\C=CCC1,0.5 ± 0.3
C=CCC(=C)/C=C/O,15.3 ± 0.3
C=C/C=C1\CC1CO,34.0 ± 0.3
C/C=C\C1=C(CO)C1,45.7 ± 0.3
C/C=C\C1=CC1CO,46.5 ± 0.3

isomer,energy
N[C@@H]1C[C@H]1OC=O,0.0
NC(C=O)/C=C/O,1.9 ± 0.5
N[C@H]1[C@H](O)[C@@H]1C=O,6.2 ± 0.5
N=C[C@H]1C[C@H](O)O1,8.9 ± 0.5
N[C@H]1[C@@H]2O[C@@H](O)[C@H]12,27.7 ± 0.5

isomer,energy
CN(C)C1CCCOCO1,0.0
C=CCOCOCN(C)C,24.4 ± 0.7
CN(C)COCOC1CC1,28.5 ± 0.7

isomer,energy
CC(=O)COCOCS(C)(=O)=O,0.0
CS(=O)(=O)COCOCCC=O,4.7 ± 0.8
CS(=O)(=O)COCOCC1CO1,25.3 ± 0.8
C=S(=O)(O)COCOCC1CO1,75.9 ± 0.8

isomer,energy
O=C[C@H]1CCO[C@@H]1CB(O)O,0.0
O=CC(/C=C/B(O)O)CCO,13.8 ± 0.8
O/C=C(/C=C/B(O)O)CCO,16.1 ± 0.8
O=C[C@H](CCO)C[C@@H]1OB1O,45.5 ± 0.8